Lowest calculated barriers found (electronic energies, gas phase; products apart; ±0.014 eV)

reaction, barrier, reaction energy (eV)
C=CC1=CCCC1O -> O[C@@H]1CC[C@H]2CC=C21 | 2.26 | 1.06
C=CC1=CCCC1O -> C=CC1=CCC=C1.O | 2.82 | 0.40
C=CC1=CCCC1O -> C=C[C@@]12CCC[C@@H]1O2 | 3.03 | 0.46
C=CC1=CCCC1O -> C1=C2CCOC2CC1 | 3.54 | 0.02
C=CC1=CCCC1O -> C=C/C=C/CCC=O | 3.79 | 0.37
C=CC1=CCCC1O -> C=C/C(C=O)=C/CC | 3.86 | 0.38